Calculated reaction path (gas phase, no zero-point energy; ±0.5 kcal/mol)

C=C/N=C(\C)CF → C=C(CF)/N=C\C ([1,5] hydrogen shift)

15
reactant, positions in Å
C -1.6 1.8 -0.2
C -1.4 0.9 0.7
N -0.2 0.3 1.1
C 0.5 -0.4 0.3
C 0.1 -0.9 -1.1
C 1.8 -1.0 0.8
F 2.7 -1.0 -0.2
H -0.8 2.1 -0.9
H -2.6 2.2 -0.3
H -2.2 0.6 1.4
H 0.7 -0.4 -1.8
H 0.3 -1.9 -1.2
H -1.0 -0.6 -1.3
H 1.7 -2.0 1.1
H 2.2 -0.3 1.6

15
transition state, 39 kcal/mol above the reactant
C -1.7 1.1 -0.5
C -1.1 1.0 0.8
N 0.0 0.5 1.1
C 0.7 -0.2 0.3
C 0.4 -0.4 -1.1
C 1.6 -1.3 0.9
F 2.6 -1.7 0.1
H -1.1 1.6 -1.3
H -2.7 1.2 -0.6
H -1.8 1.2 1.6
H 0.5 0.5 -1.7
H 0.8 -1.3 -1.6
H -1.0 -0.1 -1.0
H 1.0 -2.1 1.2
H 2.0 -0.8 1.8

15
product, 1 kcal/mol relative to the reactant
C -1.8 0.7 -0.5
C -1.0 1.1 0.7
N 0.2 0.7 1.0
C 0.9 -0.2 0.1
C 1.3 0.1 -1.1
C 1.2 -1.5 0.9
F 2.0 -2.3 0.1
H -2.0 1.5 -1.2
H -2.9 0.4 -0.1
H -1.5 1.8 1.4
H 1.1 1.0 -1.5
H 1.9 -0.6 -1.6
H -1.4 -0.2 -1.0
H 0.3 -2.0 1.2
H 1.8 -1.2 1.8

Changing bonds at start, saddle and product (Å; atoms numbered as listed): C5–H13 1.09, 1.42, 2.74; C1–H13 2.72, 1.40, 1.09